Computed reactant, transition state and product (gas phase, electronic energies; ±0.5 kcal/mol)

C=C(Cl)S/C(S)=C\C → CC(=S)Cl.CC=C=S

Reactant (Å):
C 1.4 0.3 -2.9
C 0.9 -0.2 -1.7
Cl 1.7 -1.6 -1.0
S -0.6 0.3 -1.0
C -0.0 0.6 0.7
S 1.3 1.7 1.0
C -0.7 0.0 1.7
C -1.8 -0.9 1.7
H 0.9 1.2 -3.3
H 2.2 -0.2 -3.4
H 2.1 1.3 -0.0
H -0.3 0.3 2.7
H -2.1 -1.1 0.7
H -2.7 -0.4 2.2
H -1.6 -1.8 2.2

Transition state (Å), 37 kcal/mol above it:
C -1.5 0.1 2.2
C -1.3 -0.7 1.0
Cl -2.5 -0.4 -0.2
S 0.2 -1.2 0.7
C 0.9 0.6 -0.0
S 1.0 1.7 1.2
C 1.3 0.5 -1.3
C 1.0 -0.6 -2.3
H -1.1 -0.4 3.1
H -2.5 0.4 2.4
H -0.8 1.0 2.1
H 1.9 1.3 -1.7
H 0.6 -0.1 -3.2
H 1.9 -1.1 -2.6
H 0.3 -1.3 -2.0

Product (Å), at 13 kcal/mol:
C -1.7 -0.3 2.4
C -1.3 -1.0 1.2
Cl -2.2 -0.5 -0.2
S -0.1 -2.1 1.0
C 1.4 1.4 -0.4
S 1.1 1.7 1.1
C 1.6 1.0 -1.7
C 1.0 -0.2 -2.3
H -1.0 -0.6 3.2
H -2.7 -0.5 2.7
H -1.6 0.8 2.3
H 2.2 1.7 -2.3
H 0.4 0.1 -3.2
H 1.8 -0.8 -2.7
H 0.4 -0.7 -1.7

Changing bonds at start, saddle and product (Å; atoms numbered as listed): S4–C5 1.77, 2.08, 4.07; S6–H11 1.34, 2.18, 3.11; C1–H11 3.12, 1.14, 1.09


CC(N)(F)CN=O → C=NO.CC(=N)F

Reactant (Å):
C 0.1 -0.9 -1.3
C 0.4 0.3 -0.4
N 1.5 0.1 0.5
F 0.7 1.4 -1.2
C -0.8 0.9 0.4
N -1.4 -0.2 1.3
O -1.1 -0.0 2.4
H -0.3 -1.7 -0.7
H -0.6 -0.6 -2.0
H 1.0 -1.2 -1.8
H 1.4 0.4 1.4
H 1.8 -0.9 0.5
H -1.6 1.1 -0.3
H -0.5 1.7 1.0

Transition state (Å), 33 kcal/mol above it:
C 0.3 -0.8 -1.4
C 0.7 0.3 -0.4
N 1.4 0.0 0.7
F 0.9 1.5 -1.0
C -1.3 0.8 0.5
N -1.3 -0.4 1.0
O -0.5 -0.6 2.1
H -0.0 -1.7 -0.8
H -0.5 -0.4 -2.0
H 1.2 -1.1 -2.0
H 1.8 0.9 1.1
H 0.8 -0.5 1.4
H -2.0 0.9 -0.3
H -0.8 1.6 1.0

Product (Å), at -8 kcal/mol:
C 0.7 -0.7 -1.6
C 1.7 0.2 -0.9
N 1.8 0.5 0.3
F 2.7 0.6 -1.8
C -2.6 0.3 1.4
N -1.4 0.4 0.9
O -0.5 -0.1 1.8
H 0.0 -1.0 -0.8
H 0.2 -0.1 -2.3
H 1.2 -1.5 -2.0
H 2.6 1.1 0.4
H 0.4 0.1 1.4
H -3.4 0.7 0.8
H -2.8 -0.2 2.4

Changing bonds at start, saddle and product (Å; atoms numbered as listed): C2–C5 1.53, 2.26, 4.92; N3–H12 1.00, 1.10, 1.86; O7–H12 3.55, 1.47, 0.98